Calculated reactions and barriers (electronic energies, gas phase; relative to separate molecules; products apart, ions in contact; from a machine-learned potential, ±0.6 kcal/mol)

CC#C[PH:3]C.CC1=[C:1]2S[C:2]12C>>CC#C[P:3](C)[CH:1]1S[C:2](C)=C1C
broken C1-C2, P3-H4; formed C1-P3, C1-H4
barrier 0 kcal/mol   reaction energy -82 kcal/mol

C[C:2]1([CH3:1])C[C:3]12[S+]=CC=[CH:4]2>>C[C@H:2]1C[C:3]2=[S+]C=C[C@H:4]2[CH2:1]1
broken C1-H5, C2-C3; formed C1-C4, C2-H5
barrier 42 kcal/mol   reaction energy -5 kcal/mol

C[C:1]1(C)C[C:2]12C=C[CH:3]=[S+]2>>C[C+:1](C)C[C@@:2]12C=C[C@@H:3]1S2
broken C1-C2; formed C2-C3
barrier 76 kcal/mol   reaction energy 64 kcal/mol

C[C:1]1(C)C[C:2]12[CH:3]=[CH:4][CH:5]=[S+:6]2>>C[C:1](C)(C[C:2]#[S+:6])[CH:3]=[C:4]=[CH2:5]
broken C1-C2, C2-C3, C4-H7, C5-S6; formed C1-C3, C5-H7
barrier 87 kcal/mol   reaction energy 47 kcal/mol

CC1(C)C[C:1]12[CH:2]=CC=[S+:3]2>>CC1(C)C[CH:1]1[C:2]1=CC=[S+:3]1
broken C1-S3, C2-H4; formed C1-H4, C2-S3
barrier 92 kcal/mol   reaction energy 43 kcal/mol

CC[C:1](NC)([OH:2])[Br:3]>>CC[C:1](NC)=[O:2].[BrH:3]
broken C1-Br3, O2-H4; formed Br3-H4
barrier 3 kcal/mol   reaction energy -2 kcal/mol

CC[C:1](O)(NC)[Br:2]>>CC/[C:1](O)=[NH+]\C.[Br-:2]
broken C1-Br2
barrier 4 kcal/mol   reaction energy -12 kcal/mol

CC[C:1](Br)([OH:2])[NH:3]C>>CC/[C:1](Br)=[N:3]/C.[OH2:2]
broken C1-O2, N3-H4; formed O2-H4
barrier 60 kcal/mol   reaction energy 11 kcal/mol